Calculated relative energies of isomers, kcal/mol (electronic energies, gas phase; best shapes found)

CCC(=S)C1=C(C)OC1 < C=C(C)/C(CO)=C1\CS1 ≈ C=C(S)C1=COC1(C)C < CC1(C)OC/C1=C1/CS1
0, 6 ± 1, 6 ± 1, 16 ± 1

C[C@@H]1CNC[C@@H]2ONS[C@@H]12 < CC1CNCC=C1SNO < C=NCC/C(=C/C)SNO < C=NC/C=C(\CC)SNO
0, 7 ± 1, 19 ± 1, 25 ± 1

CN/C(=C/C=O)NN < CNC(CC=O)N=N < CNC1C=CON1N
0, 21 ± 1, 46 ± 1

C[C@@]12CCCP1OC[C@H]2C#N < C=C(C#N)C1(C)CCCP1O < C[C@@]1([C@H](C#N)C=O)CCCP1 < C=C1CCCP1OCC=C=N
0, 6 ± 1, 24 ± 1, 45 ± 1

C=NC(C)SN < C/C=N\CSN < CCN1CS1=N
0, 1 ± 1, 36 ± 1

CCC1=NCSC(C=N)C1 < CCC1=NCN[C@@H]2[C@@H](S)[C@H]12 < CCC(/C=C/S)=N/CC=N < C=N[C@@H](CC)[C@@H]1S[C@@H]1C=N < C=N/C(=C\C(S)C=N)CC
0, 16 ± 1, 18 ± 1, 19 ± 1, 22 ± 1

CCC(C)(S)CP < CCC(C)(P)CS ≈ CCCC(C)(P)S
0, 2 ± 1, 2 ± 1

O=NCN=C(F)F < C=NC(F)(F)N=O < O=N/C(F)=N\CF < FC1=NCON1F
0, 2 ± 1, 8 ± 2, 23 ± 1

C=C(C)CC(C)C(C)=N < C=C(C)C(C)CC(C)=N < C[C@@H]1C[C@@]2(C)C[C@]1(C)N2
0, 1 ± 1, 2 ± 1

COC(Cl)CCC[O-] < CO[C-](Cl)CCCO < COC(Cl)C[CH-]CO
0, 10 ± 1, 25 ± 1